[R]COC with chloride (substitution at carbon): computed barriers for 5 substituents R (electronic energies, gas phase; relative to the pair in contact; products in contact; lowest routes found; ±0.5 kcal/mol)

R = fluoromethyl: COCCF.[Cl-] → C[O-].FCCCl

R,barrier relative to R = H / kcal/mol,reaction energy / kcal/mol
2-furyl,5.9,49.6
fluoromethyl,4.7,42.0
oxiranyl,5.8,44.3
4-fluorophenyl,-0.5,36.0
H,0.0,42.9
(R = H: 44.4 kcal/mol)